Loss of carbon monoxide, calculated (electronic energies, gas phase; products apart; closed-shell steps only)

barrier, reaction energy in kcal/mol
CC(=O)[SiH2]CC[SiH3]>>C[SiH2]CC[SiH3].[C-]#[O+]  52.7 ± 0.5  -4.2 ± 0.5
C/N=C1\N[SiH2]C1=O>>CN=C=N[SiH3].[C-]#[O+]  86.1 ± 0.5  -3.8 ± 0.5
O=C1OCC[C@H](F)[C@H]1O>>O=CC(F)CCO.[C-]#[O+]  57.6 ± 0.6  23.7 ± 0.6
C/N=C1\N[SiH2]C1=O>>C/N=C\N=[SiH2].[C-]#[O+]  85.5 ± 0.5  27.8 ± 0.5
CCCC(CC)OC=O>>CCCC(O)CC.[C-]#[O+]  71.9 ± 0.4  13.3 ± 0.4
O=C=C1SCCCC1F>>FC1CCCC1=S.[C-]#[O+]  72.8 ± 2.1  1.6 ± 0.6
NB1OCCOC1=O>>NB1OCCO1.[C-]#[O+]  31.9 ± 0.6  -13.7 ± 0.6
O=C1O[C@H]2C[C@H]2C(=O)C1=O>>O=C1O[C@H]2C[C@H]2C1=O.[C-]#[O+]  47.5 ± 0.4  -5.9 ± 0.4
CN1CSC(=O)C(=O)O1>>CN1CSC(=O)O1.[C-]#[O+]  49.9 ± 0.7  -4.5 ± 0.6
C=CC(=C=O)C(C)P>>CC=C=C(C)P.[C-]#[O+]  63.5 ± 0.6  9.7 ± 0.6